Isomers by computed energy, kcal/mol (gas phase, no zero-point energy; best shapes found; ±0.6 kcal/mol)

C/N=C/SN=C(C)C  0.0
C=C(C)NS/C=N/C  7.5
C=C(C)N1SC1NC  20.1